Isomers, calculated energies in kcal/mol (gas phase, electronic energies; best shapes found; machine-learned potential, ±0.6 kcal/mol)

| isomer | energy |
|---|---|
| CCC(=O)[C@]1(C(C)=N)C[Si@@H]1N | 0.0 |
| CCC(=O)C(C)([SiH]=N)C(C)=N | 19.3 |
| CCC(=O)C(C[SiH]=N)C(C)=N | 20.2 |

| isomer | energy |
|---|---|
| CNCC(N)C(C)=O | 0.0 |
| CO[C@]1(C)NC[C@H]1N | 19.3 |
| CO[C@]1(C)N[CH-][C@H]1[NH3+] | 101.7 |

| isomer | energy |
|---|---|
| N[C@H]1P[C@](N)(F)CS1 | 0.0 |
| N/C=P/C(N)(F)CS | 10.8 |
| N=CPC(N)(F)CS | 14.4 |

| isomer | energy |
|---|---|
| C[C+](C)C(C)C(=O)F | 0.0 |
| CC(C)(C)C(F)C#[O+] | 7.6 |
| CC(=O)C(F)[C+](C)C | 9.7 |
| C[C+](C)C(C)(F)C=O | 14.9 |